Isomers by computed energy, kcal/mol (gas phase, electronic energies; best shapes found; machine-learned potential, ±0.7 kcal/mol)

| isomer | energy |
|---|---|
| CC#Cc1c[nH]c(=O)o1 | 0.0 |
| CC#CC(=O)CN=C=O | 8.8 |
| CC#Cc1cnc(O)o1 | 9.4 |
| C=C=C=C1CNC(=O)O1 | 17.1 |
| C=C=C=C=CNC(=O)O | 28.1 |
| CC#CC(=O)/C=N\C=O | 30.6 |
| CC#CC1[C]NC(=O)O1 | 39.9 |

| isomer | energy |
|---|---|
| C=C[C@]1(C)SCC[C@@H]1N | 0.0 |
| C=C/C(C)=C(/N)CCS | 9.5 |
| C/C=C(\C)SCCC=N | 12.6 |
| C=CC(=C)C(N)CCS | 17.4 |

| isomer | energy |
|---|---|
| CP(C)C1CC/C(=C/O)C1=O | 0.0 |
| CP(C)C1CCC(C=O)=C1O | 2.2 |
| CP(C)[C@H]1CC[C@@H](C=O)C1=O | 3.5 |
| CP(C)C1=C(O)C(C=O)CC1 | 10.3 |
| CP(C)CCCC(=C=O)C=O | 19.3 |
| CP(C)C(C=O)CCC=C=O | 27.0 |

| isomer | energy |
|---|---|
| COC1=C(C)NC(C)C1 | 0.0 |
| CO[C@]1(C(C)=N)C[C@@H]1C | 12.7 |
| C=C(N)[C@@]1(OC)C[C@@H]1C | 16.9 |